Substituent effects on [R]CC(=O)F with vinyl alcohol (addition), computed (gas phase, no zero-point energy; relative to separate molecules; lowest routes found; ±0.03 eV)

R = methoxymethyl: C=CO.COCCC(=O)F → C=COC(O)(F)CCOC

barrier relative to R = H, reaction energy (eV)
R = formyl, 0.01, -0.26
R = tert-butyl, 0.02, -0.11
R = H, 0.00, -0.16
R = fluoromethyl, 0.00, -0.18
R = cyclopropyl, 0.04, -0.19
R = 2-thienyl, 0.02, -0.25
R = methoxy, 0.08, -0.21
R = silyl, 0.02, -0.16
R = methoxymethyl, 0.14, -0.14
(R = H: 1.76 eV)